Computed reactant, transition state and product (gas phase, no zero-point energy; ±1.7 kJ/mol)

CC1C=CC1 → C=C/C=C/C (ring opening)

Reactant (Å):
C 0.31 -0.53 1.14
C 1.51 -0.45 0.54
C 0.92 -0.24 -0.84
C -0.47 -0.33 -0.14
C -1.35 0.90 -0.22
H 0.01 -0.68 2.17
H 2.53 -0.51 0.89
H 1.13 -1.02 -1.57
H 1.12 0.74 -1.29
H -1.04 -1.22 -0.45
H -1.73 1.04 -1.23
H -0.78 1.79 0.05
H -2.20 0.83 0.45

Transition state (Å), 141 kJ/mol above it:
C 0.38 -0.28 1.03
C 1.55 -0.66 0.41
C 1.35 -0.31 -0.96
C -0.58 -0.18 -0.02
C -1.66 0.85 -0.07
H 0.21 -0.01 2.07
H 2.40 -1.18 0.82
H 1.76 -0.89 -1.78
H 1.18 0.73 -1.20
H -0.77 -1.10 -0.57
H -2.11 0.91 -1.06
H -1.29 1.84 0.20
H -2.46 0.59 0.64

Product (Å), at -39 kJ/mol:
C 0.42 0.15 0.55
C 1.60 -0.54 0.03
C 1.85 -0.76 -1.26
C -0.80 0.07 0.01
C -2.00 0.81 0.51
H 0.55 0.75 1.45
H 2.32 -0.87 0.77
H 2.73 -1.31 -1.57
H 1.18 -0.40 -2.03
H -0.94 -0.57 -0.86
H -2.39 1.48 -0.26
H -1.76 1.40 1.39
H -2.81 0.12 0.77

Changing bonds at start, saddle and product (Å; atoms numbered as listed): C3–C4 1.57, 2.15, 3.06


C=C(C)C1C=C(CC(C)=O)C1 → C=C(C)/C=C/C(=C)CC(C)=O (ring opening)

Reactant (Å):
C -0.39 0.77 0.83
C 0.43 -0.29 0.76
C 0.14 -0.56 -0.70
C -0.81 0.69 -0.62
C 1.33 -0.98 1.72
C 2.77 -0.94 1.22
C 3.45 0.41 1.26
O 3.32 -1.92 0.79
C -2.25 0.40 -0.94
C -2.55 0.26 -2.40
C -3.18 0.26 0.00
H -0.66 1.46 1.63
H -0.38 -1.50 -0.90
H 0.99 -0.47 -1.38
H -0.45 1.51 -1.24
H 1.06 -2.03 1.81
H 1.27 -0.51 2.70
H 4.43 0.34 0.81
H 2.84 1.15 0.74
H 3.54 0.74 2.30
H -2.37 1.21 -2.93
H -1.89 -0.48 -2.86
H -3.58 -0.04 -2.57
H -2.94 0.36 1.05
H -4.21 0.02 -0.26

Transition state (Å), 127 kJ/mol above it:
C -0.53 0.31 0.80
C 0.46 -0.63 0.81
C 0.33 -1.34 -0.42
C -0.94 0.42 -0.57
C 1.53 -0.87 1.84
C 2.90 -0.71 1.20
C 3.42 0.70 1.07
O 3.52 -1.66 0.79
C -2.34 0.48 -1.00
C -2.62 0.91 -2.41
C -3.31 0.12 -0.15
H -0.98 0.83 1.63
H -0.60 -1.85 -0.62
H 1.19 -1.72 -0.97
H -0.20 0.76 -1.28
H 1.48 -1.89 2.23
H 1.41 -0.16 2.66
H 4.37 0.70 0.54
H 2.69 1.32 0.55
H 3.56 1.13 2.06
H -2.25 1.93 -2.58
H -2.10 0.26 -3.11
H -3.68 0.88 -2.62
H -3.09 -0.25 0.84
H -4.36 0.18 -0.44

Product (Å), at -29 kJ/mol:
C -0.61 -0.44 0.45
C 0.67 -1.15 0.46
C 1.03 -1.99 -0.52
C -1.23 -0.00 -0.66
C 1.59 -0.89 1.64
C 2.99 -0.60 1.16
C 3.23 0.77 0.59
O 3.87 -1.44 1.22
C -2.54 0.67 -0.68
C -2.73 1.68 -1.78
C -3.51 0.39 0.19
H -1.06 -0.22 1.42
H 0.36 -2.22 -1.33
H 2.00 -2.48 -0.51
H -0.73 -0.12 -1.61
H 1.62 -1.76 2.30
H 1.22 -0.04 2.21
H 4.20 0.81 0.10
H 2.44 1.03 -0.11
H 3.21 1.50 1.40
H -1.98 2.47 -1.71
H -2.60 1.21 -2.76
H -3.71 2.13 -1.74
H -3.39 -0.38 0.94
H -4.46 0.91 0.16

Changing bonds at start, saddle and product (Å; atoms numbered as listed): C3–C4 1.57, 2.18, 3.02


C1=C(C2CC2)CC1C1CC1 → C=C(/C=C/C1CC1)C1CC1 (ring opening)

Reactant (Å):
C -0.83 0.04 0.06
C 0.06 0.05 1.07
C 1.24 0.36 0.17
C 0.20 0.35 -1.01
C -0.02 -0.10 2.53
C -1.36 -0.28 3.17
C -0.63 1.01 3.35
C 0.42 -0.68 -2.07
C 1.17 -0.31 -3.31
C -0.31 -0.55 -3.38
H -1.89 -0.14 0.01
H 1.74 1.32 0.34
H 1.99 -0.42 0.10
H 0.08 1.33 -1.47
H 0.82 -0.62 2.99
H -1.43 -0.95 4.02
H -2.22 -0.29 2.52
H -0.99 1.87 2.80
H -0.19 1.22 4.31
H 0.56 -1.69 -1.70
H 1.82 -1.05 -3.76
H 1.52 0.71 -3.39
H -0.66 -1.44 -3.87
H -0.95 0.31 -3.50

Transition state (Å), 135 kJ/mol above it:
C -0.52 -0.60 0.23
C 0.34 -0.13 1.20
C 1.52 0.23 0.47
C -0.01 -0.07 -1.00
C 0.12 0.09 2.64
C -1.27 -0.02 3.20
C -0.64 1.33 3.08
C 0.03 -0.83 -2.26
C 0.98 -0.37 -3.34
C -0.49 -0.18 -3.53
H -1.34 -1.30 0.32
H 2.13 1.08 0.77
H 2.05 -0.54 -0.07
H 0.02 1.00 -1.10
H 0.92 -0.21 3.29
H -1.38 -0.45 4.19
H -2.07 -0.26 2.51
H -1.00 1.98 2.30
H -0.30 1.82 3.98
H -0.11 -1.90 -2.17
H 1.48 -1.13 -3.92
H 1.58 0.50 -3.11
H -0.99 -0.82 -4.24
H -0.88 0.82 -3.44

Product (Å), at -35 kJ/mol:
C 0.20 -0.50 0.14
C 0.95 -0.03 1.32
C 2.26 0.24 1.25
C 0.33 0.03 -1.08
C 0.21 0.17 2.59
C -0.92 -0.75 3.00
C -1.22 0.65 2.57
C -0.39 -0.43 -2.28
C 0.26 -0.25 -3.63
C -0.90 0.61 -3.25
H -0.52 -1.30 0.28
H 2.80 0.62 2.11
H 2.82 0.06 0.34
H 1.01 0.87 -1.22
H 0.82 0.54 3.40
H -0.99 -0.99 4.05
H -1.19 -1.56 2.34
H -1.67 0.79 1.60
H -1.52 1.36 3.33
H -1.01 -1.30 -2.15
H 0.10 -1.03 -4.36
H 1.24 0.19 -3.64
H -1.85 0.43 -3.72
H -0.70 1.65 -3.01

Bond lengths, start to saddle to product (Å; atoms in order): C3–C4 1.57, 2.15, 3.03